Isomers, calculated energies in kJ/mol (gas phase, no zero-point energy; best shapes found; machine-learned potential, ±3 kJ/mol)

CCCC1=CCCCN1P  0
CC/C=C\C(CCC)=N\P  56
C=CCC/C(CCC)=N/P  63
CC/C=C1\[CH-]CCC[NH+]1P  274

C=CS(=O)(=O)CCN(C)C  0
CN1CCC=S(=O)(O)CC1  104
C=CS(=O)([O-])=CC[NH+](C)C  140
C=CS(=O)(O)=CCN(C)C  195
C=C=S(=O)(O)CCN(C)C  209
C=CS1(=O)(O)CCN(C)C1  215

C=C[C@@](O)(C#CCO)[C@H](C)O  0
C=COC(C)C(O)=C=CCO  14
C[C@@H]1O[C@H](C)[C@@]1(O)C#CCO  19

O=CC1=C(O)[SiH2]C1  0
O=CC1C[SiH2]C1=O  21
O=C=CC[SiH2]C=O  49
O=C=[SiH]C/C=C\O  80